Easiest reactions found, calculated (gas phase, electronic energies; reactants and products apart)

Reactant: C=[N+]=C=C(C)[O-].[SiH3]CC(=S)Cl
Product: C/N=C(\[SiH2]CC(=S)Cl)C(C)=O
Barrier: 8.5 ± 0.8 kcal/mol
Reaction energy: -56.6 ± 0.8 kcal/mol

Reactant: C=[N+]=C=C(C)[O-].[SiH3]CC(=S)Cl
Product: CC(=O)/C=N/C[SiH2]CC(=S)Cl
Barrier: 13.8 ± 0.8 kcal/mol
Reaction energy: -56.9 ± 0.8 kcal/mol

Reactant: C=[N+]=C=C(C)[O-].[SiH3]CC(=S)Cl
Product: C/N=C(\S/C(Cl)=C\[SiH3])C(C)=O
Barrier: 18.4 ± 0.8 kcal/mol
Reaction energy: -43.7 ± 0.8 kcal/mol

Reactant: [BH3-][SH+]CCC=C
Product: BSCCC=C.[H][H]
Barrier: 24.4 ± 0.4 kcal/mol
Reaction energy: -0.7 ± 0.4 kcal/mol

Reactant: [BH3-][SH+]CCC=C
Product: [BH2-]1CCCC[SH+]1
Barrier: 87.9 ± 0.5 kcal/mol
Reaction energy: -25.9 ± 0.4 kcal/mol

Reactant: [BH3-][SH+]CCC=C
Product: [BH3-][S+]1C=CCC1.[H][H]
Barrier: 102.2 ± 0.6 kcal/mol
Reaction energy: 13.5 ± 0.4 kcal/mol

Reactant: COP(=O)(O)OCCC#N
Product: C[OH+]P(=O)([O-])OCCC#N
Barrier: 44.5 ± 0.7 kcal/mol
Reaction energy: 27.9 ± 0.7 kcal/mol

Reactant: COP(=O)(O)OCCC#N
Product: C=CC#N.COP(=O)(O)O
Barrier: 44.6 ± 0.7 kcal/mol
Reaction energy: 14.9 ± 0.7 kcal/mol

Reactant: COP(=O)(O)OCCC#N
Product: COP(=O)([O-])[OH+]CCC#N
Barrier: 46.2 ± 0.7 kcal/mol
Reaction energy: 30.9 ± 0.7 kcal/mol

Reactant: COP(=O)(O)OCCC#N
Product: COP1(O)(O)OC1CC#N
Barrier: 67.8 ± 0.7 kcal/mol
Reaction energy: 47.8 ± 0.7 kcal/mol

Reactant: COP(=O)(O)OCCC#N
Product: N#CCCOP1(O)(O)CO1
Barrier: 68.9 ± 0.7 kcal/mol
Reaction energy: 44.3 ± 0.7 kcal/mol

Reactant: COP(=O)(O)OCCC#N
Product: COP1(=O)OCCO1.[C-]#[NH+]
Barrier: 97.0 ± 0.7 kcal/mol
Reaction energy: 43.0 ± 0.7 kcal/mol

Reactant: C=C(C)C(C)(C=N)C(C)C
Product: C=C1C[C@@H](N)[C@]1(C)C(C)C
Barrier: 51.9 ± 0.7 kcal/mol
Reaction energy: 6.8 ± 0.7 kcal/mol

Reactant: C=C(C)C(C)(C=N)C(C)C
Product: C=C1CNCC1(C)C(C)C
Barrier: 72.2 ± 2.1 kcal/mol
Reaction energy: -4.8 ± 0.7 kcal/mol